Loss of ketene, calculated barrier and reaction energy (electronic energies, gas phase; products apart; closed-shell steps only; machine-learned potential, ±0.6 kcal/mol)

(barrier, reaction energy; kcal/mol)
- C#CO[C@H](CNC)[C@@H](N)ON → C=C=O.CN/C=C/C(N)ON: 35, -18
- CC(=O)CC#CP1NO1 → C=C=CP1NO1.C=C=O: 67, 29
- C=C(O)C1(C)CCN1C → C=C=O.CC1CCN1C: 98, 22
- C#CC(C)(S)C(C)=O → C=C=C(C)S.C=C=O: 67, 25
- CC(=O)N[Si](C)(C)C → C=C=O.C[Si](C)(C)N: 78, 42
- C=C(O)C(C)(C)/C=C/C → C/C=C/C(C)C.C=C=O: 92, 17
- C=C(O)C(C)(C)/C=C/C → C=C=O.CCC=C(C)C: 46, 16
- C=C(CC)CC(C)=O → C=C(C)CC.C=C=O: 66, 27